Calculated reactions, lowest barriers found (gas phase, electronic energies; relative to the pair in contact; products in contact; closed-shell steps only)

reactant: CC(=O)OC1CS1.[CH2-]C#N
product: CC(=O)CC#N.O=CC[S-]
barrier: 15 ± 3 kJ/mol
reaction energy: -141 ± 3 kJ/mol

reactant: CC(=O)OC1CS1.[CH2-]C#N
product: CC(=O)OC([S-])CCC#N
barrier: 17 ± 3 kJ/mol
reaction energy: -219 ± 3 kJ/mol

reactant: CC(=O)OC1CS1.[CH2-]C#N
product: CC(=O)OC(C[S-])CC#N
barrier: 51 ± 3 kJ/mol
reaction energy: -204 ± 3 kJ/mol

reactant: CC(=O)[O-].CP(C)C1CS1
product: CC(=O)OCC([S-])P(C)C
barrier: 55 ± 3 kJ/mol
reaction energy: -7 ± 3 kJ/mol

reactant: CC(=O)[O-].CP(C)C1CS1
product: C=C([S-])P(C)C.CC(=O)O
barrier: 188 ± 3 kJ/mol
reaction energy: -27 ± 3 kJ/mol

reactant: CC(=O)[O-].CP(C)C1CS1
product: C=CP(C)C.CC(=O)O[S-]
barrier: 281 ± 9 kJ/mol
reaction energy: 109 ± 3 kJ/mol

reactant: C=C[O-].CC(C)C1CS1
product: C=COCC([S-])C(C)C
barrier: 42 ± 3 kJ/mol
reaction energy: -47 ± 3 kJ/mol

reactant: C=C[O-].CC(C)C1CS1
product: C=COC(C[S-])C(C)C
barrier: 61 ± 3 kJ/mol
reaction energy: -46 ± 3 kJ/mol

reactant: C=C[O-].CC(C)C1CS1
product: C=C([S-])C(C)C.C=CO
barrier: 156 ± 3 kJ/mol
reaction energy: -69 ± 3 kJ/mol

reactant: C=C[O-].CC(C)C1CS1
product: C=CO.[CH2-]SC=C(C)C
barrier: 219 ± 3 kJ/mol
reaction energy: 138 ± 3 kJ/mol

reactant: C1O[C@H]1[C@@H]1CS1.[F-]
product: F[C@H](C[S-])[C@H]1CO1
barrier: 40 ± 2 kJ/mol
reaction energy: -63 ± 2 kJ/mol

reactant: C1O[C@H]1[C@@H]1CS1.[F-]
product: FCO/C=C/C[S-]
barrier: 155 ± 2 kJ/mol
reaction energy: -64 ± 2 kJ/mol

reactant: C1O[C@H]1[C@@H]1CS1.[F-]
product: F.[CH]O/C=C/C[S-]
barrier: 217 ± 2 kJ/mol
reaction energy: 116 ± 2 kJ/mol

reactant: C=CCC1CS1.[OH-]
product: C=CCC([S-])CO
barrier: 12 ± 2 kJ/mol
reaction energy: -168 ± 2 kJ/mol

reactant: C=CCC1CS1.[OH-]
product: C=CCC1[CH-]S1.O
barrier: 17 ± 2 kJ/mol
reaction energy: 3 ± 2 kJ/mol

reactant: C=CCC1CS1.[OH-]
product: C=CCC(O)C[S-]
barrier: 21 ± 2 kJ/mol
reaction energy: -172 ± 2 kJ/mol

reactant: C=CCC1CS1.[OH-]
product: O.[CH-]=CCC1CS1
barrier: 48 ± 2 kJ/mol
reaction energy: 45 ± 2 kJ/mol

reactant: C=CCC1CS1.[OH-]
product: C=CCC=C.O[S-]
barrier: 62 ± 2 kJ/mol
reaction energy: 6 ± 2 kJ/mol

reactant: CC(=O)CC1CS1.[F-]
product: CC(=O)CC([S-])CF
barrier: 37 ± 2 kJ/mol
reaction energy: -45 ± 2 kJ/mol

reactant: CC(=O)CC1CS1.[F-]
product: C=C([O-])CC1CS1.F
barrier: 49 ± 2 kJ/mol
reaction energy: 27 ± 2 kJ/mol

reactant: CC(=O)CC1CS1.[F-]
product: C=CCC(C)=O.F[S-]
barrier: 109 ± 2 kJ/mol
reaction energy: 94 ± 2 kJ/mol

reactant: CC(=O)CC1CS1.[F-]
product: C=C([S-])CC(C)=O.F
barrier: 145 ± 2 kJ/mol
reaction energy: -95 ± 2 kJ/mol

reactant: CC(=O)CC1CS1.[F-]
product: CC(=O)C/C=C/[S-].F
barrier: 155 ± 2 kJ/mol
reaction energy: -81 ± 2 kJ/mol

reactant: N.[CH2-]C#CS(C)=O
product: [CH2-]C([NH3+])=C=S(C)[O-]
barrier: 224 ± 2 kJ/mol
reaction energy: 211 ± 9 kJ/mol

reactant: C1CS1.O=P([O-])(O)O
product: C=C[S-].O=P(O)(O)O
barrier: 233 ± 9 kJ/mol
reaction energy: -28 ± 2 kJ/mol

reactant: C1CS1.O=P([O-])(O)O
product: [O-]P(O)(O)(O)C1CS1
barrier: 234 ± 2 kJ/mol
reaction energy: 158 ± 2 kJ/mol